Easiest reactions found, calculated (electronic energies, gas phase; machine-learned potential)

reactant: C=C=C=C/C(N)=C/C(=C)C
product: C=C=C=CC(=N)C=C(C)C
reaction energy: 1 ± 1 kcal/mol
barrier: 31 ± 1 kcal/mol

reactant: C=C=C=C/C(N)=C/C(=C)C
product: C=C(C)[C@H]1C(=N)[C@H]1C#CC
reaction energy: 16 ± 1 kcal/mol
barrier: 70 ± 2 kcal/mol